Computed reactions, easiest found (gas phase, electronic energies; products apart; ±0.6 kcal/mol)

reaction, barrier, reaction energy (kcal/mol)
C=C(C=C=N)C(O)S -> C/C(=C\C#N)C(O)S | 39.9 | -26.0
C=C(C=C=N)C(O)S -> C/C(C=S)=C/C(=N)O | 41.5 | -23.8
C=C(C=C=N)C(O)S -> C=C(C=S)C=C=N.O | 42.7 | 9.5
C=C(C=C=N)C(O)S -> C=C(C=O)C=C=N.S | 44.5 | 8.5
C=C(C=C=N)C(O)S -> C=C(C=O)CC(=N)S | 49.9 | -21.4
C=C(C=C=N)C(O)S -> C=C1C=C(N)SC1O | 54.4 | -26.6